Calculated relative energies of isomers, kcal/mol (electronic energies, gas phase; best shapes found)

C=C=C(F)C1=CCC1 < C=C1C(F)=C2CCC12 < CC1=C(F)C2=CCC21 < CC1=C(F)[C@@]23C[C@@H]2[C@@H]13 < CC1=C(F)C2=C1CC2
0.0, 12.9 ± 0.6, 22.8 ± 0.6, 35.5 ± 0.6, 48.9 ± 0.6

CCc1ccns1 < CC/C(S)=C/C#N < CC/C(S)=C\C#N < CCC(=S)CC#N < C/C=C(/S)CC#N < C=C=NC(=S)CC < CCC(=S)C1C=N1
0.0, 11.5 ± 0.5, 12.7 ± 0.5, 14.4 ± 0.5, 16.5 ± 0.5, 38.9 ± 0.5, 53.7 ± 0.5

CNC1=CCCCC2=C1C2 < C#CC(NC)C(C)=C=CC < C#C[C@@H]1N(C)[C@@]12C[C@H]2CC < C#CC(NC)C1=C(CC)C1 < C=C1C(C2=C(CC)C2)N1C
0.0, 17.4 ± 0.7, 29.7 ± 0.7, 37.0 ± 0.7, 38.2 ± 0.7

CN(Br)C(=O)O < CN(O)C(=O)Br < CO/C(Br)=N/O < CN1OC1(O)Br
0.0, 23.8 ± 0.4, 41.7 ± 0.4, 49.0 ± 0.4

O=CC1CN=CN1O < O=C[C@@H]1CN[C@@H]2ON12 < O[C@@H]1ON2C=NC[C@H]12 < O[C@H]1[C@H]2C=N[C@@H]1N2O < O=N/C=N\C/C=C/O
0.0, 9.0 ± 0.6, 10.2 ± 0.6, 32.5 ± 0.6, 33.1 ± 2.1

BN1CC1C=C=S < [BH2-]1C=[NH+]C=C[C]S1 < [BH2-]=CN/C=C\C#[S+] < [BH2-]=CN/C=C/C#[S+] < B[C@@H]1N[C@H]1C=C=S < B[C@@H]1N[C@H]1C#CS < B[C@@H]1[NH2+][C@H]1C#C[S-]
0.0, 14.0 ± 0.5, 15.9 ± 0.5, 16.8 ± 0.5, 22.9 ± 0.5, 37.5 ± 0.5, 57.1 ± 0.5

CC1=C(CO)[C@@H](C)ON[C@H]1C < C/C=C(C)/C(CO)=C(/C)ON < C/C=C(C)/C(CO)=C(/C)[NH2+][O-]
0.0, 18.1 ± 0.8, 32.8 ± 0.8

C[C@@H]1C=C[C@@H]1C=C=NC(=S)S < SC1(S)C[C@@H]2C=C[C@@H]2C=C=N1 < C[C@@H]1C=C[C@@H]1C#CN=C(S)S
0.0, 6.6 ± 0.8, 7.9 ± 0.8

C=C1CC(=O)OC(C)C1 < C=C(/C=C/C)CC(=O)O < C[C@]12CC(=O)O[C@H](C1)C2 < C[C@@H]1C[C@H]2C[C@H]2C(=O)O1 < C=CCC(=C)CC(=O)O < C=C1C=C(O)OC(C)C1 < C=C(CC=O)CC(C)=O < C=C(C=C=O)CC(C)O
0.0, 4.2 ± 0.4, 4.8 ± 0.4, 5.3 ± 0.4, 9.5 ± 0.4, 11.8 ± 0.4, 16.9 ± 0.4, 28.5 ± 0.4

O/C=C/BC/C=C/O < O[C@@H]1[C@H]2BC[C@@H]1[C@H]2O < BC[C@@H]1C(O)=C[C@H]1O
0.0, 7.4 ± 0.6, 23.2 ± 0.6